Calculated reactions, lowest barriers found (gas phase, no zero-point energy; reactants and products apart)

product, barrier, reaction energy (kJ/mol)

Reactions of CCC1(C)C=C=CC[SiH2]1
C=C.CC1=CC=CC[SiH2]1	203 ± 3	-42 ± 3
C#CCC[SiH2]/C(C)=C/C	204 ± 3	-3 ± 3
C=C=C=CC(C)([SiH3])CC	294 ± 3	58 ± 3
CC.CC1=CC#CC[SiH2]1	341 ± 3	119 ± 3
C[C@H]1[C@H]2C=C[C@]1(C)[SiH2]C2	366 ± 3	-169 ± 3
Reactions of O=C/C=C\C=C/Cl
ClC1C=CC=CO1	111 ± 2	-29 ± 2
O/C=C\C=C=CCl	160 ± 2	86 ± 2
O=C=C/C=C\CCl	166 ± 2	3 ± 2
Cl[C@H]1C=C[C@H]2O[C@@H]12	234 ± 9	45 ± 2
O=C1CC=CC1Cl	241 ± 9	-70 ± 2
OC=C=C/C=C\Cl	303 ± 2	97 ± 2
Reactions of CC(=O)C1SP1S
C/C(O)=C\SP=S	116 ± 2	9 ± 2
CC(=O)C(S)P=S	127 ± 2	47 ± 2
CC1=CSP(S)O1	173 ± 3	-54 ± 2
CC(=O)CSP=S	232 ± 2	-26 ± 2
CC(=O)S/C=P/S	237 ± 2	60 ± 2
CC(=O)C(=S)PS	239 ± 9	89 ± 2
C/C(O)=C1\SP1S	259 ± 2	62 ± 2
Reactions of C=CC(=S)N=S.COCC=O
C=C/C(S)=N/SC(=O)COC	42 ± 9	-207 ± 9